Calculated relative energies of isomers, kcal/mol (gas phase, no zero-point energy; best shapes found; ±0.5 kcal/mol)

| isomer | energy |
|---|---|
| C=N/C(F)=N/C | 0 |
| C=NC1(F)CN1 | 15 |
| CN1N2CC12F | 58 |
| CN(F)C1=NC1 | 70 |
| C/N=C1/CN1F | 72 |
| C[NH+]1N2[CH-]C21F | 113 |

| isomer | energy |
|---|---|
| C=C(C#CC)CCS | 0 |
| CC#CC1(C)CCS1 | 0 |
| CC=C=C(C)CC=S | 2 |
| C=C=C=C(C)CCS | 10 |